Easiest reactions found, calculated (electronic energies, gas phase; products apart, ions in contact)

reaction, barrier, reaction energy (kcal/mol)
CC1OCCC2=C1OO2 >> CC1OCCC(=O)C1=O  8.4 ± 2.1  -94.5 ± 0.4
CC1C(N)=NC=CN1OCO >> CC1N=CC=[N+]=C1N.[O-]CO  27.8 ± 2.2  24.4 ± 2.1
CC1C(N)=NC=CN1OCO >> CC1C(=N)NC=CN1OCO  46.2 ± 0.8  1.1 ± 0.8
CC1C(N)=NC=CN1OCO >> CC1=C(N)N=CCN1OCO  50.5 ± 0.8  10.3 ± 0.8
CC1C(N)=NC=CN1OCO >> C=O.CC1C(N)=NCC=[N+]1[O-]  54.9 ± 0.8  17.9 ± 0.8
CC1C(N)=NC=CN1OCO >> C/C=C(N)/N=C\C=N\OCO  55.0 ± 2.1  15.2 ± 0.8
CC1C(N)=NC=CN1OCO >> C=O.C[C@@H]1[C@@H](N)N=CC=[N+]1[O-]  55.4 ± 0.8  24.2 ± 0.8
CC1C(N)=NC=CN1OCO >> N[C@@]12C[C@@H]1N(OCO)CC=N2  64.1 ± 0.8  22.8 ± 0.8
CC1C(N)=NC=CN1OCO >> C[C@@H]1[C@@H](N)N=C[C@@H]2[C@@H](O)ON12  76.3 ± 0.8  11.2 ± 0.8